Computed reactions and their energies (gas phase, no zero-point energy; relative to separate molecules; ±0.03 eV)

reaction, reaction energy (eV)
C#CCNOC.O/N=C\S>>C=C(CNOC)N(O)C=S,-1.78
C#CCNOC.O/N=C\S>>C=C(CNOC)C(S)N=O,-0.87
C#CCNOC.O/N=C\S>>CONC/C=C/C(S)N=O,-0.84